Calculated relative energies of isomers, kcal/mol (gas phase, no zero-point energy; best shapes found; machine-learned potential, ±0.6 kcal/mol)

C=C1CCCN1 < C=CCC(C)=N < C=NC(=C)CC < CC1=[NH+][CH-]CC1 < C[C@@]12C[C@@H]1CN2 < C=C1[CH-]CC[NH2+]1
0.0, 7.6, 15.1, 32.5, 33.0, 56.7

C#CCCC1(O)N=CCCO1 < C#CCCC(=O)/N=C\CCO < C#CC/C=C(O)/N=C\CCO
0.0, 1.6, 20.7

C=CNC(C)(Br)C#CC < C=C(Br)NC(C)C#CC < C=C=C1[C@@H](C)N[C@@]1(C)Br < C=C[C@@]12[C@@H](C)N1[C@@]2(C)Br
0.0, 3.1, 3.9, 11.5

CC1=CC(C)=C(C)C1Br < CC1=C(C)C(C)(Br)C=C1 < CC1=CC(C)C(Br)=C1C < CC1=C(C)[C@@H]2C[C@@H]2[C@H]1Br
0.0, 0.9, 1.0, 9.5

CPC(=O)C(O)O < CP(C=O)C(O)O < CPC(O)=C(O)O < C/P=C(/O)C(O)O < COC(=P)C(O)O < CP[C@@]1(O)O[C@H]1O
0.0, 5.0, 7.0, 9.9, 20.4, 20.5

COC1CC(=O)CN1 < CO/C=N/CC(C)=O < COC1C=C(O)CN1 < COC1CC(O)=CN1 < C=NC(CC=O)OC < CO[C@@H]1C[C@]2(O)CN12
0.0, 3.4, 11.7, 13.0, 20.0, 40.5

C=NC1=C(C)CC(C)S1 < C=NC(=S)[C@@]1(C)C[C@@H]1C < C=N[C@]1(S)[C@@]2(C)C[C@]21C
0.0, 21.0, 43.8

C/C=N/NB1SC1C#N < C/C(=[BH-]/C(S)C#N)[N+]#N < CC1=NNB1C(S)C#N < CC1=NNB1C1SC1=N
0.0, 29.1, 32.9, 49.0

O/C(CCCl)=[NH+]\[B-](F)(F)F < O=C(CCCl)[NH2+][B-](F)(F)F < O/C(=C/CCl)[NH2+][B-](F)(F)F < F[B-](F)(F)[NH2+]C1(Cl)CCO1
0.0, 5.8, 19.5, 29.1

CCC[Si](C)(O)OCN < CC[Si](O)(CC)OCN < CC[Si](C)(CO)OCN
0.0, 3.4, 42.9